Isomers, calculated energies in eV (gas phase, no zero-point energy; best shapes found; from a machine-learned potential, ±0.03 eV)

| isomer | energy |
|---|---|
| N#C[SiH2]C(=C=O)[SiH](N)S | 0.00 |
| N=C1[SiH2]C(=C=O)[SiH](N)S1 | 0.29 |
| N=[SiH]C(=C=O)[SiH2]C(=N)S | 2.85 |

---

| isomer | energy |
|---|---|
| COC(=O)/C=C/C=C/N | 0.00 |
| COC(=O)/C=C/CC=N | 0.29 |
| COC(=O)[C@H]1C=C[C@@H]1N | 0.86 |
| CO/C(O)=C/C=C=CN | 1.80 |
| COC(O)=C=C/C=C/N | 2.10 |

---

| isomer | energy |
|---|---|
| O=C(CC(F)(F)F)C1CC1 | 0.00 |
| C=C/C=C(\C)OC(F)(F)F | 0.28 |
| C=CCC(=C)OC(F)(F)F | 0.49 |
| C=C(OC(F)(F)F)C1CC1 | 0.73 |

---

| isomer | energy |
|---|---|
| [SiH3]C1=CCCC1 | 0.00 |
| C=C/C=C(\C)[SiH3] | 0.63 |
| C=CCC(=C)[SiH3] | 0.87 |
| C=C1CCC1[SiH3] | 1.01 |
| C=C([SiH3])C1CC1 | 1.10 |
| C=C1[SiH2]C1CC | 1.53 |

---

| isomer | energy |
|---|---|
| CC1=CSCC/C1=C\Cl | 0.00 |
| CC(Cl)C1=C=CSCC1 | 1.56 |
| C=C=C(CC=S)C(C)Cl | 1.60 |
| C#C/C(=C\CS)C(C)Cl | 1.61 |
| C#C[C@H](CC=S)[C@H](C)Cl | 1.70 |

---

| isomer | energy |
|---|---|
| C=C/C=C(\C)c1cccs1 | 0.00 |
| C=C(C)C(=C)c1cccs1 | 0.11 |
| C=C(c1cccs1)C1CC1 | 0.49 |
| C1=CC2CC(C3CC3)=C2S1 | 2.07 |